Calculated relative energies of isomers, kcal/mol (gas phase, electronic energies; best shapes found; ±0.6 kcal/mol)

| isomer | energy |
|---|---|
| CC(O)CC=O | 0 |
| CC(O)/C=C/O | 10 |
| O[C@H]1C[C@@H](O)C1 | 17 |

| isomer | energy |
|---|---|
| C=CCC(C(C)=O)C(C)C | 0 |
| CC(=O)C1(C(C)C)CCC1 | 2 |
| C=CC/C(=C(/C)O)C(C)C | 10 |

| isomer | energy |
|---|---|
| CN[C][C@@H]1CCS[C@@H]1C | 0 |
| CCSC(C)C#CNC | 5 |
| CCSC(C)C1=CN1C | 39 |

| isomer | energy |
|---|---|
| BrCC1=CCCOC1 | 0 |
| C=C1COCCC1Br | 0 |
| C=C(C)C(Br)CC=O | 1 |
| C=C1COCC1CBr | 5 |
| C=CC(Br)C(=C)CO | 15 |

| isomer | energy |
|---|---|
| C=C(C(C)=O)C(Cl)=C=S | 0 |
| C=C(C)C(=O)C(Cl)=C=S | 5 |
| C=C1C/C(=C(\Cl)C=S)O1 | 15 |
| C[C@@]12C[C@]1(C(Cl)=C=S)O2 | 59 |

| isomer | energy |
|---|---|
| COC(=O)N1COC(C)=N1 | 0 |
| C=C(CO)/N=N/C(=O)OC | 31 |
| CO/C([O-])=N/[N+]1=C(C)OC1 | 39 |
| COC(=O)/N=N/C1(C)CO1 | 40 |
| CC1([NH+]2COC([O-])=N2)CO1 | 45 |
| CO/C([O-])=N\[N+]1=C(C)OC1 | 46 |